Easiest reactions found, calculated (gas phase, no zero-point energy; reactants and products apart; closed-shell steps only; ±0.5 kcal/mol)

Reactions of CS(=O)(=O)CN.FB(F)F
* CS(=O)(=[OH+])C(N)[B-](F)(F)F, barrier 61.2 kcal/mol   ΔE 18.6 kcal/mol


Reactions of CCN.FB(F)F
* F.NCCB(F)F, barrier 59.7 kcal/mol   ΔE 29.7 kcal/mol
* CC(N)B(F)F.F, barrier 62.3 kcal/mol   ΔE 33.0 kcal/mol
* C=C.[NH3+][B-](F)(F)F, barrier 70.8 kcal/mol   ΔE -5.8 kcal/mol